[R]CCOS(C)(=O)=O: computed barriers against R (gas phase, no zero-point energy; products apart; closed-shell steps only; lowest routes found; ±3 kJ/mol)

R = ethyl: CCCCOS(C)(=O)=O → CCCC=O.C[SH](=O)=O

| R | barrier (kJ/mol) | reaction energy (kJ/mol) |
|---|---|---|
| trimethylsilyl | 396 | 103 |
| tert-butyl | 408 | 113 |
| methylthio | 410 | 113 |
| oxiranyl | 413 | 118 |
| 2-thienyl | 408 | 117 |
| bromo | 407 | 118 |
| ethyl | 406 | 113 |
| cyanomethyl | 417 | 120 |